Calculated reaction path (gas phase, no zero-point energy; from a machine-learned potential, ±0.02 eV)

C=N[C@@H](Cl)[C@H](C)N → C/N=C\Cl.CC=N

Reactant (Å):
C -0.2 2.3 0.7
N -0.5 1.1 0.8
C -0.8 0.3 -0.4
Cl -0.8 1.2 -2.0
C 0.1 -0.9 -0.5
C -0.0 -1.8 0.7
N 1.5 -0.6 -0.6
H -0.2 2.9 -0.3
H 0.1 2.8 1.6
H -1.8 -0.0 -0.3
H -0.2 -1.5 -1.4
H 0.3 -1.3 1.6
H 0.5 -2.7 0.6
H -1.1 -2.1 0.9
H 1.7 0.0 -1.4
H 1.8 -0.1 0.2

Transition state (Å), 2.30 eV above it:
C 0.4 2.1 0.2
N -0.6 1.3 0.6
C -1.3 0.6 -0.2
Cl -1.5 1.0 -2.0
C 0.4 -1.0 -0.4
C -0.0 -2.0 0.6
N 1.5 -0.2 -0.3
H 0.3 2.5 -0.8
H 0.9 2.6 0.9
H -2.1 -0.0 0.1
H 0.0 -1.0 -1.5
H -0.0 -1.6 1.6
H 0.6 -2.9 0.5
H -1.1 -2.3 0.4
H 1.2 1.0 -0.2
H 1.8 -0.4 0.7

Product (Å), at 0.67 eV:
C 0.3 2.5 0.2
N -0.6 1.6 1.0
C -1.4 0.9 0.5
Cl -1.8 0.8 -1.2
C 1.0 -1.4 -0.7
C -0.0 -2.4 -0.1
N 1.7 -0.6 -0.0
H -0.3 2.9 -0.6
H 0.7 3.2 0.8
H -2.1 0.3 1.1
H 1.1 -1.4 -1.7
H -0.1 -2.3 1.0
H 0.3 -3.4 -0.4
H -1.0 -2.2 -0.5
H 1.1 1.8 -0.2
H 1.5 -0.7 1.0

Changing bonds at start, saddle and product (Å; atoms numbered as listed): C3-C5 1.54, 2.32, 3.55; N7-H15 1.01, 1.22, 2.52; C1-H15 3.60, 1.45, 1.09